[1,3] hydrogen shift: 6 computed examples (electronic energies, gas phase; closed-shell steps only; ±0.6 kcal/mol)

barrier, reaction energy in kcal/mol
- CC/C(=C/N)C(=O)CBr → CCC(=C/N)/C(O)=C/Br: 65, 13
- NN=C=C=C(F)F → N=NC=C=C(F)F: 63, 0
- COC#CCC(C)=O → C=C(O)CC#COC: 70, 11
- CSC1=C(Cl)CC1=N → CSC1=C(Cl)C=C1N: 97, 35
- NCC(N)(/C=C/S)C(=O)F → NCC([NH3+])(/[C-]=C/S)C(=O)F: 67, 59
- CC(C=O)C(=N)CO → C/C(=C/O)C(=N)CO: 74, -4